Computed barriers for different R in [R]C(C=C)OC=CO ([3,3] sigmatropic shift) (gas phase, electronic energies; lowest routes found; from a machine-learned potential)

R = formyl: C=CC(C=O)O/C=C/O → O=C/C=C/CC(O)C=O

| R | barrier (kJ/mol) | reaction energy (kJ/mol) |
|---|---|---|
| amino | 109 ± 2 | -87 ± 2 |
| H | 111 ± 1 | -96 ± 1 |
| silyl | 113 ± 2 | -111 ± 2 |
| formyl | 116 ± 2 | -115 ± 2 |
| 4-(trifluoromethyl)phenyl | 116 ± 5 | -104 ± 5 |
| fluoro | 137 ± 3 | -65 ± 2 |